Loss of formaldehyde, calculated barrier and reaction energy (gas phase, electronic energies; products apart; closed-shell steps only)

(barrier, reaction energy; eV)
- CCSC(C=O)(CC)OC → C/C=C(/OC)SCC.C=O: 3.26 ± 0.03, +1.10 ± 0.03
- CC(C=O)CC(C)(C)C → C/C=C/C(C)(C)C.C=O: 3.23 ± 0.02, +1.26 ± 0.02
- CN[C@@H](F)[C@@H](C)CO → C=O.CCC(F)NC: 4.03 ± 0.02, +0.87 ± 0.02
- CN=C=C1OCOC1CO → C/N=C/C1=COCO1.C=O: 1.72 ± 0.03, +0.39 ± 0.03
- CC=C=C(O)C(CC)OC → C/C=C\C(O)=C/CC.C=O: 2.07 ± 0.02, -0.06 ± 0.02
- NPC(S)CO → C=O.NPCS: 4.03 ± 0.02, +0.86 ± 0.02
- S=C1CCC12COCO2 → C=O.O=C1CCC(=S)C1: 3.48 ± 0.03, -0.42 ± 0.03
- C=CC1(OC)NN1 → C=O.CC=C1NN1: 2.54 ± 0.02, +0.97 ± 0.02
- COC(C)(Cl)/N=C/CCN → C/C(Cl)=N/CCCN.C=O: 2.04 ± 0.03, +0.60 ± 0.03
- COC1(C)CNCC(C)=C1F → C=O.CC1=C(F)C(C)CNC1: 2.10 ± 0.03, +0.44 ± 0.03
- COC(C)(C)C#CO → C=O.CC(C)=C=CO: 1.91 ± 0.01, +0.08 ± 0.02
- CO[C@@](C#N)(CCF)[C@@H](C)N → C=O.CC(N)C(=C=N)CCF: 2.63 ± 0.03, +1.51 ± 0.03